Calculated reactions (electronic energies, gas phase; relative to separate molecules; products apart, ions in contact)

reactant: Cl/[CH:3]=C1/[CH2:4][SiH2:5]1.O=C1C(=S)N(F)N=N[C:1]1=[O:2]
product: O=C1C(=S)N(F)N=N[C@:1]12[O:2][SiH2:5]C(=[CH2:4])[C@@H:3]2Cl
bonds: broken C4-Si5; formed C1-C3, O2-Si5
reaction energy: -342 ± 4 kJ/mol
barrier: 29 ± 4 kJ/mol

reactant: CCC[N:1]1[CH2:2][S:3]1.C[C@@:4]12C[C@@H]1C[S:5]2
product: CCC[N:1]=[CH2:2].C[C@@:4]12C[C@@H]1C[S:5][S:3]2
bonds: broken N1-S3, C2-S3, C4-S5; formed S3-C4, S3-S5
reaction energy: -150 ± 4 kJ/mol
barrier: 204 ± 4 kJ/mol

reactant: CC1=C[CH:1]2[CH2:2][N:3]2[O:4]1
product: CC(/C=[CH:1]\[N:3]=[CH2:2])=[O:4]
bonds: broken C1-C2, N3-O4
reaction energy: -170 ± 2 kJ/mol
barrier: 129 ± 2 kJ/mol

reactant: CCC(N=O)O[C:1](Cl)([Cl:2])[CH2:3]Cl
product: CCC(N=O)O/[C:1](Cl)=[CH:3]/Cl.[ClH:2]
bonds: broken C1-Cl2, C3-H4; formed Cl2-H4
reaction energy: 85 ± 3 kJ/mol
barrier: 204 ± 3 kJ/mol

reactant: ClCC(Cl)(Cl)O[CH:3](N=[O:4])[CH2:2][CH3:1]
product: ClCC(Cl)(Cl)O/[CH:3]=N/[OH:4].[CH2:1]=[CH2:2]
bonds: broken C1-H5, C2-C3; formed O4-H5
reaction energy: 71 ± 3 kJ/mol
barrier: 206 ± 3 kJ/mol

reactant: ClCC(Cl)(Cl)O[CH:3](N=[O:4])[CH2:2][CH3:1]
product: ClCC(Cl)(Cl)O/[CH:3]=N\[OH:4].[CH2:1]=[CH2:2]
bonds: broken C1-H5, C2-C3; formed O4-H5
reaction energy: 82 ± 3 kJ/mol
barrier: 228 ± 3 kJ/mol

reactant: CC[CH:1](N=[O:2])OC(Cl)(Cl)CCl
product: CC/[C:1](=N\[OH:2])OC(Cl)(Cl)CCl
bonds: broken C1-H3; formed O2-H3
reaction energy: -67 ± 3 kJ/mol
barrier: 270 ± 3 kJ/mol

reactant: F[C@@]1(P)OCC[C:2](=C=[CH2:1])[C@H:3]1[OH:4]
product: FC(P)(OCC[C:2]#C[CH3:1])[CH:3]=[O:4]
bonds: broken C2-C3, O4-H5; formed C1-H5
reaction energy: 60 ± 3 kJ/mol
barrier: 176 ± 3 kJ/mol

reactant: C=C=C1CCO[C@@:1]([F:2])([PH2:3])[C@@H]1O
product: C=C=C1CCO[C:1](=[PH:3])C1O.[FH:2]
bonds: broken C1-F2, P3-H4; formed F2-H4
reaction energy: 66 ± 3 kJ/mol
barrier: 182 ± 3 kJ/mol

reactant: C=[C:1]=[C:2]1CCO[C@@](F)([PH2:3])[C@@H]1O
product: C=[CH:1][C@:2]12CCO[C@](F)([C@@H]1O)[PH:3]2
bonds: broken P3-H4; formed C1-H4, C2-P3
reaction energy: -47 ± 3 kJ/mol
barrier: 186 ± 9 kJ/mol

reactant: C=C=C1CC[O:1][C@@:2](F)([PH2:3])[C@@H]1O
product: C=C=C(CC[OH:1])C(O)[C:2](F)=[PH:3]
bonds: broken O1-C2, P3-H4; formed O1-H4
reaction energy: 80 ± 3 kJ/mol
barrier: 252 ± 3 kJ/mol

reactant: C=C=C1[C@@H](O)[C@](F)(P)[O:3][CH2:2][CH2:1]1
product: C=C=C([C@@H](O)[C@](F)(P)[OH:3])[CH:1]=[CH2:2]
bonds: broken C1-H4, C2-O3; formed O3-H4
reaction energy: 49 ± 3 kJ/mol
barrier: 340 ± 3 kJ/mol

reactant: CC1=N[C@:1](F)([Cl:2])C2=[CH:3][C@H]12
product: CC1=N[C:1](F)=C2[C@@H]1[C@H:3]2[Cl:2]
bonds: broken C1-Cl2; formed Cl2-C3
reaction energy: -49 ± 3 kJ/mol
barrier: 159 ± 3 kJ/mol

reactant: F[C@@]1(Cl)C2=C[C@@H]2C([CH3:1])=[N:2]1
product: F[C@@]1(Cl)C2=C[C@@H]2C(=[CH2:1])[NH:2]1
bonds: broken C1-H3; formed N2-H3
reaction energy: 20 ± 3 kJ/mol
barrier: 304 ± 3 kJ/mol

reactant: C/[O+]=[CH:1]/[N+:2](=O)[O-:3]
product: CO[CH:1]=[O:3].[O+]#[N:2]
bonds: broken C1-N2, N2-O3; formed C1-O3
reaction energy: -236 ± 2 kJ/mol
barrier: 48 ± 2 kJ/mol

reactant: C[C:1]12O[S+:3]1[CH-:2]2.S=CCC(=[CH2:4])[OH:5]
product: C[C:1]1([CH2:4]C(CC=S)=[O:5])O[S:3][CH2:2]1
bonds: broken C1-S3, O5-H6; formed C1-C4, C2-H6
reaction energy: -138 ± 3 kJ/mol
barrier: 107 ± 3 kJ/mol

reactant: C[C:1]12O[S+:3]1[CH-:2]2.OC(=[CH2:4])[CH2:5]C=S
product: C[C@H:1]1O[S:3][C@@H:2]1[CH2:4]/C(O)=[CH:5]/C=S
bonds: broken C1-S3, C5-H6; formed C1-H6, C2-C4
reaction energy: -154 ± 3 kJ/mol
barrier: 149 ± 3 kJ/mol

reactant: O1[C:2]2([CH3:1])[CH-:3][S+:4]12.O[C:6](CC=S)=[CH2:5]
product: O[C@:6](CC=S)([C@@H:3]1[C:2](=[CH2:1])O[S:4]1)[CH3:5]
bonds: broken C1-H7, C2-S4; formed C3-C6, H7-C5
reaction energy: -82 ± 3 kJ/mol
barrier: 173 ± 3 kJ/mol

reactant: C=C(O)C[CH:4]=[S:5].C[C:1]12[CH-][S+:2]1[O:3]2
product: C=C(O)C[CH:4]1[O:3][S:2]C=[C:1](C)[S:5]1
bonds: broken C1-S2, C1-O3; formed C1-S5, O3-C4
reaction energy: -178 ± 3 kJ/mol
barrier: 201 ± 4 kJ/mol